Computed reactant, transition state and product (electronic energies, gas phase; ±0.6 kcal/mol)

C=C(CO)/N=C(/F)OC → CC/C(CO)=N\C(=O)F ([1,5] shift of a group)

Start (Å)
C 0.25 0.88 -1.64
C -0.11 -0.20 -0.93
C 0.67 -1.48 -0.94
O 0.90 -1.98 0.37
N -1.33 -0.31 -0.24
C -1.65 0.33 0.78
F -2.89 0.22 1.22
O -1.02 1.15 1.61
C 0.41 1.18 1.62
H -0.38 1.76 -1.68
H 1.16 0.87 -2.21
H 0.14 -2.22 -1.54
H 1.65 -1.31 -1.39
H 0.07 -2.32 0.69
H 0.68 1.58 2.59
H 0.78 1.82 0.83
H 0.82 0.18 1.50

Saddle point (Å), 50.4 kcal/mol above the start
C 0.22 0.07 1.41
C -0.74 0.19 0.43
C -1.33 1.54 0.09
O -1.31 1.77 -1.30
N -1.21 -0.80 -0.37
C -0.44 -1.84 -0.52
F -0.92 -2.76 -1.35
O 0.70 -2.06 -0.05
C 1.91 -0.40 -0.24
H 0.50 -0.87 1.83
H 0.53 0.97 1.93
H -2.36 1.57 0.48
H -0.76 2.33 0.57
H -1.66 0.97 -1.70
H 2.51 -1.24 -0.54
H 2.33 0.21 0.55
H 1.40 0.14 -1.02

Product (Å), -32.2 kcal/mol from the start
C 0.22 -0.01 1.13
C -0.55 0.05 -0.15
C -1.13 1.39 -0.54
O -1.69 1.40 -1.82
N -0.77 -0.92 -0.95
C -0.24 -2.17 -0.69
F -1.23 -3.06 -0.55
O 0.90 -2.50 -0.67
C 1.69 0.34 0.89
H 0.14 -1.01 1.56
H -0.22 0.70 1.84
H -1.87 1.65 0.22
H -0.33 2.14 -0.48
H -1.72 0.48 -2.11
H 2.15 -0.37 0.21
H 2.24 0.32 1.84
H 1.80 1.34 0.47

Changing bonds at start, saddle and product (Å; atoms numbered as listed): O8–C9 1.44, 2.06, 3.34; C1–C9 3.28, 2.40, 1.53


O=C(S)C(=O)Cl → O=C1SC1(O)Cl

Start (Å)
O -1.86 0.48 0.25
C -0.78 0.20 -0.17
S -0.40 0.10 -1.89
C 0.41 -0.10 0.78
O 1.49 -0.45 0.42
Cl -0.01 0.13 2.45
H 0.88 -0.24 -1.70

Saddle point (Å), 35.3 kcal/mol above the start
O -1.81 1.00 0.06
C -0.93 0.28 -0.34
S -0.62 -0.63 -1.74
C 0.22 -0.11 0.55
O 1.46 0.06 0.25
Cl -0.07 -0.72 2.08
H 1.47 0.25 -0.72

Product (Å), +24.9 kcal/mol from the start
O -1.71 1.33 -0.16
C -1.00 0.39 -0.25
S -0.65 -1.02 -1.23
C 0.17 -0.31 0.31
O 1.44 0.18 0.23
Cl -0.02 -1.20 1.79
H 1.50 0.75 -0.55

Changing bonds at start, saddle and product (Å; atoms numbered as listed): S3–H7 1.34, 2.49, 2.87; S3–C4 2.79, 2.49, 1.89; O5–H7 2.22, 0.98, 0.96


C=C/C(N)=N\CN=C → C=[N+]1CC=C(N)[N-]C1 (ring closure (ring of 6))

Start (Å)
C 0.68 -1.63 -1.16
C 1.22 -0.48 -0.75
C 1.07 0.06 0.63
N 2.30 0.39 1.18
N 0.03 0.30 1.33
C -1.35 0.25 0.94
N -1.66 -0.01 -0.46
C -2.21 0.94 -1.09
H 0.03 -2.20 -0.52
H 0.87 -2.00 -2.15
H 1.88 0.08 -1.40
H 3.06 -0.23 0.93
H 2.24 0.59 2.17
H -1.78 1.21 1.25
H -1.83 -0.53 1.53
H -2.49 0.81 -2.13
H -2.43 1.91 -0.63

Saddle point (Å), 24.2 kcal/mol above the start
C 0.05 -1.18 -0.97
C 1.17 -0.40 -0.61
C 1.17 0.06 0.74
N 2.36 0.52 1.28
N 0.11 0.12 1.50
C -1.19 0.09 0.89
N -1.28 -0.14 -0.56
C -1.90 0.67 -1.33
H -0.22 -1.99 -0.30
H -0.09 -1.43 -2.01
H 1.77 0.10 -1.36
H 3.17 -0.03 1.04
H 2.28 0.71 2.27
H -1.71 1.03 1.10
H -1.78 -0.71 1.34
H -2.00 0.41 -2.38
H -2.27 1.62 -0.97

Product (Å), +21.4 kcal/mol from the start
C -0.09 -1.08 -0.95
C 1.15 -0.38 -0.57
C 1.18 0.09 0.75
N 2.38 0.55 1.27
N 0.14 0.14 1.55
C -1.14 0.11 0.93
N -1.15 -0.10 -0.54
C -1.89 0.58 -1.35
H -0.30 -1.99 -0.39
H -0.19 -1.27 -2.02
H 1.81 0.01 -1.33
H 3.18 -0.01 1.03
H 2.31 0.74 2.26
H -1.69 1.04 1.10
H -1.74 -0.72 1.31
H -1.94 0.29 -2.39
H -2.39 1.47 -0.99

Changing bonds at start, saddle and product (Å; atoms numbered as listed): C1–N7 2.93, 1.73, 1.49